Partners for C#C: lowest computed barriers found (electronic energies, gas phase; relative to the pair in contact; products in contact; machine-learned potential)

| partner | products | barrier (kcal/mol) | reaction energy (kcal/mol) |
|---|---|---|---|
| methoxymethyl cation | C=CC[O+]=C | 9 ± 1 | -35 ± 1 |
| acetylium | C=C=[O+]C=C | 33 ± 1 | +10 ± 1 |
| cyanide | C#N.[C-]#C | 14 ± 1 | +13 ± 1 |
| protonated formaldehyde | C=CC=[OH+] | 11 ± 1 | -54 ± 1 |
| dihydrogen phosphate | C=COP(=O)([O-])O | 30 ± 1 | -24 ± 1 |
| nitronium | O=CC=[N+]=O | 24 ± 1 | -56 ± 1 |
| cyanomethanide | CC#N.[C-]#C | 6 ± 1 | -4 ± 1 |
| nitrite | O=C/C=N/[O-] | 42 ± 2 | -51 ± 1 |